Calculated reaction energies (gas phase, electronic energies; products apart; closed-shell steps only; from a machine-learned potential, ±3 kJ/mol)

Reactant: C[C@H]1[C@@H](Br)O[C@@H]1CF
Product: C[C@@H](C=O)[C@H](Br)CF
Reaction energy: -59 kJ/mol

Reactant: C[C@H]1[C@@H](Br)O[C@@H]1CF
Product: C/C=C/CF.O=CBr
Reaction energy: 25 kJ/mol

Reactant: C[C@H]1[C@@H](Br)O[C@@H]1CF
Product: C/C=C\Br.O=CCF
Reaction energy: 56 kJ/mol

Reactant: C[C@H]1[C@@H](Br)O[C@@H]1CF
Product: C[C@@H]1[C@@H](F)CO[C@@H]1Br
Reaction energy: -76 kJ/mol

Reactant: C[C@H]1[C@@H](Br)O[C@@H]1CF
Product: C=CO[C@H](Br)[C@H](C)F
Reaction energy: -5 kJ/mol

---

Reactant: C=C[C@](C)(Cl)C[C@@H](C)CF
Product: C=C/C(C)=C/C(C)CF.Cl
Reaction energy: 55 kJ/mol

Reactant: C=C[C@](C)(Cl)C[C@@H](C)CF
Product: C/C=C(/C)Cl.C=C(C)CF
Reaction energy: 81 kJ/mol

Reactant: C=C[C@](C)(Cl)C[C@@H](C)CF
Product: C/C=C(\C)Cl.C=C(C)CF
Reaction energy: 87 kJ/mol

Reactant: C=C[C@](C)(Cl)C[C@@H](C)CF
Product: C[C@@H]1C[C@@](C)(Cl)CC[C@H]1F
Reaction energy: -125 kJ/mol

Reactant: C=C[C@](C)(Cl)C[C@@H](C)CF
Product: C[C@@H]1[C@](C)(CF)C[C@@]1(C)Cl
Reaction energy: -13 kJ/mol

Reactant: C=C[C@](C)(Cl)C[C@@H](C)CF
Product: C[C@]1(Cl)CC[C@](C)(CF)C1
Reaction energy: -93 kJ/mol

Reactant: C=C[C@](C)(Cl)C[C@@H](C)CF
Product: C#C.C[C@@H](CF)C[C@@H](C)Cl
Reaction energy: 157 kJ/mol